[R]CBr with silane: calculated barriers against R (electronic energies, gas phase; reactants and products apart; closed-shell steps only; lowest routes found; from a machine-learned potential)

R = difluoromethyl: FC(F)CBr.[SiH4] → FC(F)C([SiH3])Br.[H][H]

| R | barrier (eV) | reaction energy (eV) |
|---|---|---|
| bromo | 3.18 ± 0.01 | 0.22 ± 0.01 |
| methoxycarbonyl | 3.25 ± 0.02 | 0.23 ± 0.02 |
| hydroxy | 3.43 ± 0.01 | 0.36 ± 0.01 |
| vinyl | 3.28 ± 0.02 | 0.25 ± 0.02 |
| dimethylamino | 3.48 ± 0.02 | 0.32 ± 0.02 |
| acetyl | 3.24 ± 0.02 | 0.20 ± 0.02 |
| mercapto | 3.21 ± 0.01 | 0.21 ± 0.01 |
| H | 3.39 ± 0.01 | 0.26 ± 0.01 |
| isopropyl | 3.49 ± 0.02 | 0.32 ± 0.02 |
| chloromethyl | 3.41 ± 0.02 | 0.30 ± 0.02 |
| ethyl | 3.54 ± 0.02 | 0.28 ± 0.02 |
| tert-butyl | 3.48 ± 0.02 | 0.34 ± 0.02 |
| methoxymethyl | 3.41 ± 0.02 | 0.27 ± 0.02 |
| difluoromethyl | 3.42 ± 0.02 | 0.28 ± 0.02 |
| cyclobutyl | 3.37 ± 0.02 | 0.26 ± 0.02 |
| aminomethyl | 3.54 ± 0.02 | 0.28 ± 0.02 |